Calculated barriers (gas phase, no zero-point energy; machine-learned potential, ±3 kJ/mol)

reaction, barrier (kJ/mol)
CSc1ccnc(O)c1 >> CSc1cc[nH]c(=O)c1  156
CSc1ccnc(O)c1 >> CSC1=CC=NC(=O)C1  303
CSc1ccnc(O)c1 >> CSC1=CC(=O)N=CC1  431